Easiest reactions found, calculated (electronic energies, gas phase; reactants and products apart; closed-shell steps only)

**CC(=O)NCCS**

| product | barrier (kJ/mol) | reaction energy (kJ/mol) |
|---|---|---|
| CC1(O)NCCS1 | 142 ± 2 | 40 ± 2 |
| CC(=O)SCCN | 172 ± 2 | 30 ± 2 |
| C/C(O)=N\CCS | 195 ± 2 | 55 ± 2 |
| C=CS.CC(=N)O | 256 ± 2 | 130 ± 2 |
| C=C(O)NCCS | 282 ± 2 | 110 ± 2 |
| C=CNC(C)=O.S | 319 ± 2 | 78 ± 2 |
| C=S.CNC(C)=O | 343 ± 2 | 121 ± 2 |
| C.O=C=NCCS | 364 ± 2 | 70 ± 2 |
| C=NC(C)=O.CS | 522 ± 2 | 142 ± 2 |

**C/C=C/SCO.CCN(C)O**

| product | barrier (kJ/mol) | reaction energy (kJ/mol) |
|---|---|---|
| CC(CCN(C)O)CSCO | 355 ± 3 | -92 ± 3 |
| CCC(CCN(C)O)SCO | 427 ± 3 | -87 ± 3 |

**C=C(C/N=C\S)C(C)CN**

| product | barrier (kJ/mol) | reaction energy (kJ/mol) |
|---|---|---|
| C/C=C(/C)C/N=C\S.C=N | 208 ± 3 | 85 ± 3 |
| C=CC(C)CN.C=NC=S | 209 ± 3 | 97 ± 3 |
| C[C@@H](CN)[C@H]1CN=CSC1 | 269 ± 3 | -84 ± 3 |
| C[C@@H](CN)[C@@]12C[C@H](S)N1C2 | 274 ± 9 | 72 ± 3 |
| C=C([CH-]/[NH+]=C\S)C(C)CN | 281 ± 3 | 85 ± 3 |
| C#CC(C)CN.C=NCS | 299 ± 3 | 173 ± 3 |
| C=C(CC)C/N=C\S.C=N | 426 ± 3 | 92 ± 3 |

**C[C@@]1(F)COC[C@H]1C(=O)Cl**

| product | barrier (kJ/mol) | reaction energy (kJ/mol) |
|---|---|---|
| C=C1COCC1C(=O)Cl.F | 257 ± 3 | 72 ± 3 |
| C=C(F)COC/C=C(\O)Cl | 264 ± 3 | 154 ± 3 |
| CC1=COCC1C(=O)Cl.F | 264 ± 3 | 44 ± 3 |
| C=C(C(=O)Cl)C(C)(F)CO | 289 ± 3 | 35 ± 3 |
| CC1(F)COC/C1=C(\O)Cl | 329 ± 3 | 76 ± 3 |
| C[C@@]1(F)COCC(=O)[C@H]1Cl | 341 ± 3 | 31 ± 3 |
| C[C@@]1(F)COC[C@H]1Cl.[C-]#[O+] | 363 ± 3 | 42 ± 3 |

**CNN[C@@H]1C(=C=O)[C@H]1O**

| product | barrier (kJ/mol) | reaction energy (kJ/mol) |
|---|---|---|
| CNNC(C=O)C=C=O | 159 ± 3 | -108 ± 3 |
| CN/N=C\C(O)C=C=O | 252 ± 3 | -109 ± 3 |

**CC(=O)NCC(N)=S**

| product | barrier (kJ/mol) | reaction energy (kJ/mol) |
|---|---|---|
| CC1=NCC(N)(S)O1 | 189 ± 2 | 83 ± 2 |
| CC1(O)NCC(=S)N1 | 189 ± 2 | 49 ± 2 |
| C/C(O)=N\CC(N)=S | 200 ± 2 | 57 ± 2 |
| C/C(O)=N/CC(=N)S | 204 ± 2 | 107 ± 2 |
| C.NC(=S)CN=C=O | 375 ± 2 | 81 ± 2 |

**CC[C@@](CO)(OC)[C@H](C)O**

| product | barrier (kJ/mol) | reaction energy (kJ/mol) |
|---|---|---|
| C.CCC(=O)C(C)(O)CO | 342 ± 2 | -53 ± 2 |
| C.CCC(C=O)(CO)OC | 373 ± 2 | 56 ± 2 |
| C=O.CC[C@@H](OC)[C@H](C)O | 399 ± 2 | 77 ± 2 |
| CC=O.CCC(CO)OC | 399 ± 2 | 55 ± 2 |
| CCC[C@](O)(CO)[C@H](C)O | 448 ± 9 | -60 ± 2 |
| CC[C@H](O)[C@](O)(CC)CO | 460 ± 9 | -51 ± 2 |

**C=CC/C(N)=C(/C)S**

| product | barrier (kJ/mol) | reaction energy (kJ/mol) |
|---|---|---|
| CC(=S)[C@@]1(N)C[C@H]1C | 110 ± 2 | 22 ± 2 |
| CC1=C(N)CC(C)S1 | 244 ± 2 | -85 ± 2 |
| CC1(S)CCCC1=N | 275 ± 9 | -88 ± 2 |
| C#C.C=C(N)C(C)S | 303 ± 2 | 163 ± 2 |

**CC[C@@]1(N)N[C@H]1OC**

| product | barrier (kJ/mol) | reaction energy (kJ/mol) |
|---|---|---|
| CCC(=N)C(N)OC | 175 ± 2 | -65 ± 2 |
| C/C=C(/N)C(N)OC | 206 ± 2 | -55 ± 2 |
| CCC1(N)C=N1.CO | 277 ± 2 | 109 ± 2 |
| CCC1([NH3+])N[C-]1OC | 304 ± 2 | 290 ± 2 |

**BC1(CF)CCC1**

| product | barrier (kJ/mol) | reaction energy (kJ/mol) |
|---|---|---|
| BF.C=C1CCC1 | 79 ± 2 | -73 ± 2 |
| FCC1BCCC1 | 85 ± 2 | -117 ± 2 |
| BCCC(=C)CF | 265 ± 2 | -19 ± 2 |

**N/C=C(\N)[O-]**

| product | barrier (kJ/mol) | reaction energy (kJ/mol) |
|---|---|---|
| [NH-]/C(O)=C\N | 145 ± 1 | 44 ± 2 |
| NC1(O)[CH-]N1 | 351 ± 2 | 230 ± 1 |

**BO/C(=C(\C)N)C(N)CO**

| product | barrier (kJ/mol) | reaction energy (kJ/mol) |
|---|---|---|
| BO.CC(N)=C=C(N)CO | 350 ± 3 | 104 ± 3 |